Dissociation, calculated barrier and reaction energy (gas phase, no zero-point energy; products in contact; closed-shell steps only; from a machine-learned potential)

(barrier, reaction energy; kcal/mol)
C=C1BCC(N)(Br)CC1 → C=C1BCC(=[NH2+])CC1.[Br-]: 16.9 ± 0.7, 6.2 ± 0.7
C=NC(N)(Br)CO → C=NC(=[NH2+])CO.[Br-]: 17.4 ± 0.5, 9.4 ± 0.5
C/C(CC#N)=C(\[O-])O → C=C(C)C(=O)O.[C-]#N: 20.1 ± 0.6, 9.0 ± 0.6
C=C/C=C(/C)OC(C)(C)N=O → C=C/C=C(/C)[O-].CC(C)=[N+]=O: 35.8 ± 2.2, 21.4 ± 2.1
CSC(NO)NCS → CS/C=[NH+]/CS.[NH-]O: 62.8 ± 2.1, 59.5 ± 2.1